Computed barriers and reaction energies (gas phase, electronic energies; products apart)

reactant: C[C:1]#C/C(Br)=C(/C=O)[CH3:2]
product: C[CH:1]=C=C(Br)C(C=O)=[CH2:2]
bonds: broken C2-H3; formed C1-H3
reaction energy: +4.3 ± 0.6 kcal/mol
barrier: 52.4 ± 0.6 kcal/mol

reactant: CC#C/[C:1]([Br:2])=[C:3](\C)[CH:4]=O
product: CC#C[C:1]#[C:3]C.O=[CH:4][Br:2]
bonds: broken C1-Br2, C3-C4; formed Br2-C4
reaction energy: +30.1 ± 0.6 kcal/mol
barrier: 62.0 ± 0.6 kcal/mol

reactant: C/C(C=[O:2])=C(/Br)C#[C:1]C
product: CC1=C[O:2][C:1](C)=C=C1Br
bonds: formed C1-O2
reaction energy: +15.1 ± 0.6 kcal/mol
barrier: 70.5 ± 2.1 kcal/mol

reactant: C/C(=C(/Br)C#[C:1]C)[CH:2]=O
product: CC(C(Br)=C=[CH:1]C)=[C:2]=O
bonds: broken C2-H3; formed C1-H3
reaction energy: +4.8 ± 0.6 kcal/mol
barrier: 85.9 ± 0.6 kcal/mol

reactant: C[C:1]#C/C(Br)=C(/C=[O:3])[CH3:2]
product: C[C:1]1=C=C(Br)/C(=C/[OH:3])[CH2:2]1
bonds: broken C2-H4; formed C1-C2, O3-H4
reaction energy: +36.7 ± 2.1 kcal/mol
barrier: 86.0 ± 2.1 kcal/mol


reactant: C[CH:1]1[O:2][NH:3][C:4]1=C=O
product: C[CH:1]=[O:2].O=C=[C:4]=[NH:3]
bonds: broken C1-C4, O2-N3
reaction energy: -17.7 ± 0.5 kcal/mol
barrier: 20.4 ± 2.1 kcal/mol

reactant: CC1C(=[C:3]=O)[NH:2][O:1]1
product: CC1C(=[NH:2])[C:3](=O)[O:1]1
bonds: broken O1-N2; formed O1-C3
reaction energy: -73.9 ± 0.5 kcal/mol
barrier: 22.1 ± 2.1 kcal/mol

reactant: CC1O[NH:1][C:2]1=[C:3]=O
product: C[C@@H]1O[N:1]2[C@@H:2]1[C:3]2=O
bonds: broken N1-H4; formed N1-C3, C2-H4
reaction energy: +7.4 ± 0.5 kcal/mol
barrier: 62.6 ± 0.5 kcal/mol


reactant: C[C:1]#C[N:2](CO)[O:3][CH3:4]
product: C[CH:1]=C=[N:2]CO.[O:3]=[CH2:4]
bonds: broken N2-O3, C4-H5; formed C1-H5
reaction energy: -32.3 ± 0.6 kcal/mol
barrier: 25.5 ± 0.6 kcal/mol

reactant: CO[N:2](C#[C:1]C)[CH2:3][OH:4]
product: CO[N:2]=C=[CH:1]C.[CH2:3]=[O:4]
bonds: broken N2-C3, O4-H5; formed C1-H5
reaction energy: +5.8 ± 0.6 kcal/mol
barrier: 36.7 ± 0.6 kcal/mol

reactant: CC#C[N:1](OC)[CH2:2][OH:3]
product: CC#C[NH:1]OC.[CH2:2]=[O:3]
bonds: broken N1-C2, O3-H4; formed N1-H4
reaction energy: +21.1 ± 0.6 kcal/mol
barrier: 51.0 ± 0.6 kcal/mol